Computed reactions, easiest found (gas phase, electronic energies; reactants and products apart; closed-shell steps only; machine-learned potential, ±1.6 kJ/mol)

**Cl.O/C=C\F**

| product | barrier (kJ/mol) | reaction energy (kJ/mol) | kind |
|---|---|---|---|
| OC(Cl)CF | 130 | -80 | addition |
| OCC(F)Cl | 194 | -76 | addition |
| F/C=C\Cl.O | 240 | -3 |  |
| F.O/C=C\Cl | 243 | -36 |  |

**C/C=C\O.CO**

| product | barrier (kJ/mol) | reaction energy (kJ/mol) | kind |
|---|---|---|---|
| CCC(O)OC | 209 | -95 | addition |
| COC(C)CO | 247 | -66 | addition |

**CCC(=O)C(C)=C=C(C)C**

| product | barrier (kJ/mol) | reaction energy (kJ/mol) | kind |
|---|---|---|---|
| CC/C(O)=C(\C)C1=C(C)C1 | 263 | 114 |  |
| C=C(C)/C=C(/C)C(=O)CC | 294 | -21 | [1,3] hydrogen shift |
| C=C(C=C(C)C)C(=O)CC | 305 | -29 | [1,3] hydrogen shift |
| C/C=C(\O)C(C)=C=C(C)C | 312 | 43 | [1,3] hydrogen shift |
| CCC(=O)C(C)C1=C(C)C1 | 411 | 99 |  |